Loss of carbon monoxide, calculated (electronic energies, gas phase; products apart, ions in contact; closed-shell steps only)

reaction energy, barrier in kJ/mol
- COC(=O)C=[OH+] → C/[O+]=C\O.[C-]#[O+]: -83 ± 1, 109 ± 1
- O=C1NCC1(O)SS → NCC(=O)SS.[C-]#[O+]: -11 ± 2, 228 ± 3
- CC1(C(=O)C(=O)O)CC1 → CC1(C(=O)O)CC1.[C-]#[O+]: -5 ± 2, 241 ± 2
- C=C(C)OC(=O)C=O → C=C(C)O[C]O.[C-]#[O+]: 171 ± 1, 268 ± 1
- O=C=C1CCC(S)=N1 → SC1=CCC=N1.[C-]#[O+]: -8 ± 2, 310 ± 3
- OB(O)C=[OH+] → OB[OH2+].[C-]#[O+]: 38 ± 2, 332 ± 1
- COC(=O)C(C)CCS → COC(C)CCS.[C-]#[O+]: 104 ± 3, 426 ± 3